Calculated reactions, lowest barriers found (gas phase, no zero-point energy; relative to separate molecules; from a machine-learned potential, ±0.9 kcal/mol)

**CB1[C@@H]2[C@H](C)[C@H]12.N=C1C(=N)C1Br**
* CC1C2C1[B-]2(C)/[NH+]=C1\C(=N)C1Br, energy change -20.0 kcal/mol, Ea = -0.5 kcal/mol
* CB1C(=N)[C@@H](Br)C(=N)[C@@H]2[C@H](C)[C@H]12, energy change -92.6 kcal/mol, Ea = 25.9 kcal/mol